[R]CCC#N: calculated barriers for 16 substituents R (electronic energies, gas phase; closed-shell steps only; lowest routes found)

R = methoxymethyl: COCCCC#N → COCC1CC1=N

| R | barrier (kJ/mol) | reaction energy (kJ/mol) |
|---|---|---|
| aminomethyl | 482 ± 2 | 166 ± 2 |
| bromo | 469 ± 1 | 173 ± 2 |
| ethynyl | 456 ± 2 | 164 ± 2 |
| trimethylsilyl | 456 ± 2 | 149 ± 2 |
| isopropenyl | 470 ± 2 | 160 ± 2 |
| cyclopropyl | 487 ± 2 | 163 ± 2 |
| dihydroxyboryl | 434 ± 2 | 157 ± 2 |
| isopropyl | 485 ± 2 | 162 ± 2 |
| methoxymethyl | 487 ± 2 | 170 ± 2 |
| formyl | 399 ± 9 | 159 ± 2 |
| tert-butyl | 481 ± 2 | 160 ± 2 |
| H | 486 ± 1 | 172 ± 1 |
| dimethylamino | 481 ± 2 | 160 ± 2 |
| methylsulfonyl | 434 ± 2 | 163 ± 2 |
| ethyl | 486 ± 2 | 164 ± 2 |
| methoxy | 494 ± 2 | 175 ± 2 |